Lowest calculated barriers found (electronic energies, gas phase; relative to separate molecules; ±4 kJ/mol)

{
  "reactant": "C=CC(=O)CC(F)F.CP(C)C",
  "reactions_kj_mol": [
    {
      "product": "CP(C)CC/C=C(\\O)CC(F)F",
      "reaction_energy": -66,
      "barrier": 211,
      "type": "addition"
    },
    {
      "product": "C=CC(O)(CC(F)F)CP(C)C",
      "reaction_energy": -28,
      "barrier": 327,
      "type": "addition"
    },
    {
      "product": "C=CC(C)(CC(F)F)OP(C)C",
      "reaction_energy": -76,
      "barrier": 355
    }
  ]
}